Loss of hydrogen sulfide, calculated reaction energy and barrier (electronic energies, gas phase; products apart; closed-shell steps only; ±0.5 kcal/mol)

reaction energy, barrier in kcal/mol
SC1NCSCO1>>C1=NCSCO1.S  9.4  34.9
C[C@H]1C[C@H](S)O[C@@H]1S>>C[C@H]1C=CO[C@@H]1S.S  21.1  53.9
N#CO[Si@]1(F)N[C@@H]1S>>N#CO[Si]1(F)C=N1.S  25.8  58.0
C[Si](C)(C)CC(=O)/N=C/S>>S.[C-]#[N+]C(=O)C[Si](C)(C)C  27.9  64.2
NC1=C(S)C(S)O1>>N=C1OC=C1S.S  22.5  65.2
CNCC(C)S>>C/C=C/NC.S  18.4  71.2